Loss of hydrogen chloride, calculated (gas phase, electronic energies; products apart; closed-shell steps only; from a machine-learned potential)

(reaction energy; kcal/mol)
OC(Cl)CC(=S)CCCl>>Cl.O/C=C/C(=S)CCCl  15.0 ± 0.6
CO/N=C1\C=CCC1(C)Cl>>C=C1CC=C/C1=N\OC.Cl  17.6 ± 0.7
C[C@H](CF)[C@@H](CCl)NO>>C=C(NO)C(C)CF.Cl  15.2 ± 0.6
COC(O)(Cl)OC(=O)C#N>>COC(=O)OC(=O)C#N.Cl  -2.6 ± 0.7
NC1=C/C(=C(/O)Cl)C1>>Cl.NC1=CC(=C=O)C1  16.6 ± 0.6
CC(CCN)C(=O)Cl>>CC1CCNC1=O.Cl  -7.4 ± 0.6
C=C(Cl)[Si](C)(C)CC>>C=C1CC[Si]1(C)C.Cl  23.3 ± 0.6
C[Si](C)(Cl)CS>>C=[Si](C)CS.Cl  82.3 ± 0.4
CN(C)COC(Cl)CO>>CN(C)CO/C=C/O.Cl  26.1 ± 0.6
CC/C(F)=C\C(Cl)Cl>>CCC(F)=C=CCl.Cl  31.4 ± 0.6
CC(=S)BSC(S)(Cl)N=S>>CC(=S)BSC(=S)N=S.Cl  4.3 ± 2.1
C[SiH2][C@H](N=O)[C@@H](C)Cl>>C/C=C(\N=O)[SiH2]C.Cl  18.9 ± 0.6
CC/C(F)=C\C(Cl)Cl>>C/C=C(F)\C=C\Cl.Cl  12.4 ± 0.6